Lowest calculated barriers found (gas phase, electronic energies; reactants and products apart; closed-shell steps only; from a machine-learned potential)

product, barrier, reaction energy (eV)

# CC(=O)C(C)NS
C[C@@H]1NS[C@]1(C)O	1.91 ± 0.03	0.44 ± 0.02
C/C=[NH+]/[S-].CC=O	2.20 ± 0.02	1.18 ± 0.02  (loss of acetaldehyde)
C[C@@H]1N(S)[C@]1(C)O	2.47 ± 0.02	0.89 ± 0.02
CC(=O)S.CC=N	2.89 ± 0.02	0.09 ± 0.02
C=C(O)C(C)NS	3.04 ± 0.02	0.48 ± 0.02  ([1,3] hydrogen shift)
C/C(O)=C(\C)NS	3.25 ± 0.02	0.39 ± 0.02  ([1,3] hydrogen shift)
CNC(S)C(C)=O	3.93 ± 0.03	-0.16 ± 0.02
# C=CC(S)S/C=C/C(N)=O
NC(=O)C(C=S)C/C=C/S	1.31 ± 0.03	-0.11 ± 0.03  ([3,3] sigmatropic shift)
C=CC=S.NC(=O)CC=S	1.46 ± 0.03	0.80 ± 0.03
C/C=C/S.NC(=O)C=C=S	1.95 ± 0.03	0.85 ± 0.03
C=CC=S.NC(=O)/C=C/S	1.96 ± 0.03	0.71 ± 0.03
C[C@@H]1S[C@@H]1S/C=C/C(N)=O	2.42 ± 0.03	-0.27 ± 0.03
NC(=O)C1CC=C(S)SC1	2.59 ± 0.03	-1.07 ± 0.03
# CC#CC(=S)COC
C=C(S)C#CC.C=O	1.93 ± 0.03	0.48 ± 0.02  (loss of formaldehyde)
CC#C/C(S)=C\OC	2.38 ± 0.02	-0.04 ± 0.02  ([1,3] hydrogen shift)
C/C=C1/COCC1=S	2.69 ± 0.09	-1.36 ± 0.02
CC=C=C1SC1OC	3.12 ± 0.03	0.30 ± 0.02
C=O.CC(C)=C=C=S	3.80 ± 0.02	0.27 ± 0.02  (loss of formaldehyde)
# C=CS[C@@H](C=C)[C@H]1CO1
S=CCC/C=C/C1CO1	1.26 ± 0.03	-0.16 ± 0.03  ([3,3] sigmatropic shift)
S=CCC/C=C\C1CO1	1.27 ± 0.03	-0.11 ± 0.03  ([3,3] sigmatropic shift)
C/C=C/C1CO1.C=C=S	1.91 ± 0.03	0.80 ± 0.03
C=C/C=C1/CO1.CC=S	2.37 ± 0.03	1.00 ± 0.03
C=C=CC1CO1.CC=S	2.49 ± 0.03	1.31 ± 0.03
C=CS/C(C=C)=C\CO	2.58 ± 0.03	-0.65 ± 0.03
# CCOC1CSC1
C=COCC.C=S	2.64 ± 0.09	1.21 ± 0.02  (retro-[2+2] cycloaddition)
CCOCC1CS1	2.85 ± 0.02	0.07 ± 0.02
C=C.OC1CSC1	3.16 ± 0.02	0.83 ± 0.02  (loss of ethylene)
C1=CSC1.CCO	3.33 ± 0.02	0.91 ± 0.02  (loss of ethanol)
CC.O=C1CSC1	3.90 ± 0.09	0.02 ± 0.02  (loss of ethane)
# NC(O)(O)PO.S=c1ocno1
OPC(O)(O)NC1(S)OC=NO1	1.28 ± 0.04	0.00 ± 0.04  (addition)
N[C@@](O)(O[C@H]1NOC(=S)O1)PO	1.99 ± 0.04	-0.17 ± 0.04  (addition)
# C=CSC(C=C)C(F)(F)F
FC(F)(F)/C=C/CCC=S	1.29 ± 0.03	-0.21 ± 0.03  ([3,3] sigmatropic shift)
C/C=C/C(F)(F)F.C=C=S	1.97 ± 0.03	0.74 ± 0.03
C=C=CC(F)(F)F.CC=S	2.55 ± 0.03	1.31 ± 0.03
FC(F)(F)C1=CCCCS1	2.68 ± 0.03	-1.08 ± 0.03
C=CSC(C=C)=C(F)F.F	3.22 ± 0.03	1.10 ± 0.03  (loss of hydrogen fluoride)
# C[C@@H]1NCC[C@@](C)(Cl)O1
CC(=O)CCNC(C)Cl	1.11 ± 0.03	0.13 ± 0.03
CC1=CCNC(C)O1.Cl	1.39 ± 0.03	0.84 ± 0.03  (loss of hydrogen chloride)
C=CNCCC(C)(O)Cl	2.53 ± 0.03	0.76 ± 0.03
C[C@@H]1NCC[C@@H](CCl)O1	2.96 ± 0.03	0.43 ± 0.03
C=COC(C)(Cl)CCN	3.44 ± 0.03	1.10 ± 0.03
C=C(Cl)CCNC(C)O	3.48 ± 0.03	0.98 ± 0.03
CC(=O)NCCC(C)Cl	4.06 ± 0.09	-0.45 ± 0.03